Lowest calculated barriers found (electronic energies, gas phase; closed-shell steps only; ±3 kJ/mol)

CC1=C(C)[C@@H](C)CCO[C@H]1F
- C/C(=C/F)[C@@H](C)[C@@H](C)CC=O: activation energy 248 kJ/mol, energy change +22 kJ/mol
- CC(=C/F)/C(C)=C(/C)CCO: activation energy 303 kJ/mol, energy change +52 kJ/mol